[R]C(C)=NO ([1,3] hydrogen shift): computed barriers against R (gas phase, no zero-point energy; closed-shell steps only; lowest routes found; from a machine-learned potential, ±2 kJ/mol)

R = dihydroxyboryl: C/C(=N/O)B(O)O → C=C(NO)B(O)O

| R | barrier relative to R = H (kJ/mol) | reaction energy (kJ/mol) |
|---|---|---|
| mercapto | -7 | 76 |
| acetyl | -11 | 35 |
| methoxy | -26 | 55 |
| phenyl | -23 | 50 |
| dihydroxyboryl | -10 | 63 |
| fluoromethyl | 0 | 59 |
| aminomethyl | -11 | 64 |
| difluoromethyl | -1 | 54 |
| H | 0 | 61 |
| methyl | -9 | 64 |
| methylthio | -28 | 59 |
| acetamido | -34 | 47 |
| methoxycarbonyl | 8 | 50 |
| 2-hydroxyethyl | -5 | 62 |
| carboxymethyl | -5 | 59 |
| propynyl | -7 | 68 |
(R = H: 295 kJ/mol)